Computed reactions, easiest found (gas phase, no zero-point energy; products apart)

reaction, barrier, reaction energy (kJ/mol)
CCC(O)(C#CF)C=O>>CCC1OC(F)=C=C1O,191 ± 3,-41 ± 3
CCC(O)(C#CF)C=O>>C=C.O=CC(O)=C=CF,199 ± 3,+32 ± 3
CCC(O)(C#CF)C=O>>CCC(=C=C(O)F)C=O,213 ± 3,-86 ± 3
CCC(O)(C#CF)C=O>>C=C.O/C=C(\O)C#CF,237 ± 3,+131 ± 3
CCC(O)(C#CF)C=O>>C#CF.CCC(=O)C=O,301 ± 3,+63 ± 3
CCC(O)(C#CF)C=O>>CCC1(C=O)O/C1=C/F,343 ± 3,-29 ± 3
CCC(O)(C#CF)C=O>>CC.O=CC(=O)C#CF,397 ± 3,+76 ± 3
CC(O)N1CN1O>>C1N=N1.CC=O.O,115 ± 2,-29 ± 2
CC(O)N1CN1O>>[CH2-]/[N+](=N\O)C(C)O,176 ± 9,+9 ± 2
CC(O)N1CN1O>>C=CN1CN1O.O,315 ± 2,+88 ± 2